Calculated barriers (gas phase, electronic energies; closed-shell steps only; from a machine-learned potential)

reactant: CB(CC[OH:1])C(Br)=[C:2]=C(C)S
product: C[B-]1=C(Br)/[C:2](=C(/C)S)[OH+:1]CC1
bonds: formed O1-C2
barrier: 134 ± 3 kJ/mol

reactant: CB(CCO)C(Br)=[C:1]=C(C)[SH:2]
product: CB(CCO)/C(Br)=[CH:1]/C(C)=[S:2]
bonds: broken S2-H3; formed C1-H3
barrier: 176 ± 3 kJ/mol

reactant: CC(S)=C=C(Br)[B:1](C)[CH2:2]C[OH:3]
product: CC(S)=C=C(Br)[B:1](C)[O:3]C[CH3:2]
bonds: broken B1-C2, O3-H4; formed B1-O3, C2-H4
barrier: 265 ± 3 kJ/mol

reactant: CC(=C=[C:2](Br)[B:1](C)CCO)[SH:3]
product: CC(C#[C:2]Br)=[S:3].C[BH:1]CCO
bonds: broken B1-C2, S3-H4; formed B1-H4
barrier: 302 ± 3 kJ/mol

reactant: C[B:1](CCO)[C:2](Br)=C=C(S)[CH3:3]
product: C[BH:1]CCO.SC(C#[C:2]Br)=[CH2:3]
bonds: broken B1-C2, C3-H4; formed B1-H4
barrier: 330 ± 3 kJ/mol

---

reactant: O=C(F)C(=O)C1=C[NH:1][S:2]C1
product: O=C(F)/C([O-])=C1\C=[N:1][SH+:2]C1
bonds: broken N1-H3; formed S2-H3
barrier: 238 ± 3 kJ/mol

reactant: O=C(F)C(=O)C1=CN[S:1][CH2:2]1
product: O=C(F)C(=O)C(/C=[NH+]/[S-:1])=[CH2:2]
bonds: broken S1-C2
barrier: 246 ± 9 kJ/mol

reactant: O=C(F)C(=O)C1=[CH:1][NH:2]SC1
product: O=C(F)/C([O-])=C1/C[S+]=[N:2][CH2:1]1
bonds: broken N2-H3; formed C1-H3
barrier: 250 ± 3 kJ/mol

reactant: O=C(C1=[CH:3]NS[CH2:4]1)[C:2](F)=[O:1]
product: O=C1C2=[CH:4]SN[C@H:3]2[O:1][C@@H:2]1F
bonds: broken C4-H5; formed O1-C3, C2-H5
barrier: 278 ± 3 kJ/mol

reactant: O=C(C1=C[NH:2]SC1)C(F)=[O:1]
product: [O-]/C(C1=C[N:2]=[S+]C1)=C(\F)[OH:1]
bonds: broken N2-H3; formed O1-H3
barrier: 306 ± 3 kJ/mol

---

reactant: CO[C@@:1]1([Br:2])OC[C@@H:3](N)[S:4]1
product: CO[C:1](OC[CH:3](N)[Br:2])=[S:4]
bonds: broken C1-Br2, C3-S4; formed Br2-C3
barrier: 86 ± 3 kJ/mol

reactant: CO[C@:1]1([Br:2])S[C@H](N)[CH2:4][O:3]1
product: CO[C:1](SC(N)[CH2:4][Br:2])=[O:3]
bonds: broken C1-Br2, O3-C4; formed Br2-C4
barrier: 197 ± 3 kJ/mol

reactant: CO[C@@]1(Br)OC[C@@H:1]([NH2:2])[S:3]1
product: COC(Br)(OC[CH:1]=[NH:2])[SH:3]
bonds: broken C1-S3, N2-H4; formed S3-H4
barrier: 218 ± 3 kJ/mol

reactant: CO[C@@]1(Br)O[CH2:1][C@@H]([NH2:2])S1
product: CO[C@@]1(Br)O[CH-:1][C@@H]([NH3+:2])S1
bonds: broken C1-H3; formed N2-H3
barrier: 291 ± 3 kJ/mol

reactant: CO[C@@:1]1(Br)[O:2][CH2:3][C@@H:4](N)[S:5]1
product: CO[C:1](Br)=[O:2].N[C:4]([CH3:3])=[S:5]
bonds: broken C1-S5, O2-C3, C4-H6; formed C3-H6
barrier: 333 ± 3 kJ/mol

---

reactant: CC1=[C:3](C[C:2](Cl)=[CH2:1])CC[CH2:4]1
product: CC1=[CH:4]CC[C@:3]12C[C@:2]2(Cl)[CH3:1]
bonds: broken C4-H5; formed C1-H5, C2-C3
barrier: 257 ± 3 kJ/mol

reactant: C=[C:1]([Cl:2])[CH2:3]C1=C(C)CCC1
product: C=[C:1]=[CH:3]C1=C(C)CCC1.[ClH:2]
bonds: broken C1-Cl2, C3-H4; formed Cl2-H4
barrier: 296 ± 3 kJ/mol

reactant: C[C:4]1=C([CH2:3][C:2](Cl)=[CH2:1])CCC1
product: C[CH:4]1CCCC1=[CH2:3].Cl[C:2]#[CH:1]
bonds: broken C1-H5, C2-C3; formed C4-H5
barrier: 336 ± 3 kJ/mol

reactant: C=C(Cl)C[C:1]1=[C:2](C)CC[CH2:3]1
product: C=C(Cl)C[C@H:1]1[C@:2]2(C)CC[C@H:3]12
bonds: broken C3-H4; formed C1-H4, C2-C3
barrier: 345 ± 3 kJ/mol